Easiest reactions found, calculated (electronic energies, gas phase; relative to the pair in contact; products in contact; closed-shell steps only)

Reactant: N#C/C=C\F.[Br-]
Product: F.N#C/C=[C-]/Br
Barrier: 55.8 ± 0.4 kcal/mol
Reaction energy: 28.5 ± 0.5 kcal/mol

Reactant: N#C/C=C\F.[Br-]
Product: F/C=C/Br.[C-]#N
Barrier: 79.0 ± 0.4 kcal/mol
Reaction energy: 52.2 ± 0.5 kcal/mol

Reactant: C=CC#N.[Br-]
Product: C=C=C=N.[Br-]
Barrier: 66.9 ± 0.3 kcal/mol
Reaction energy: 39.6 ± 0.4 kcal/mol

Reactant: C=CC#N.[Br-]
Product: C=CBr.[C-]#N
Barrier: 73.0 ± 0.3 kcal/mol
Reaction energy: 46.3 ± 0.4 kcal/mol

Reactant: C=CC#N.[Br-]
Product: Br.C#C.[C-]#N
Barrier: 85.8 ± 0.3 kcal/mol
Reaction energy: 72.8 ± 0.3 kcal/mol

Reactant: C#C/C=C\C#N.[Br-]
Product: C#C/C=C/Br.[C-]#N
Barrier: 78.1 ± 0.5 kcal/mol
Reaction energy: 48.9 ± 0.6 kcal/mol

Reactant: C#C/C=C\C#N.[Br-]
Product: Br.C#CC#C.[C-]#N
Barrier: 83.4 ± 0.5 kcal/mol
Reaction energy: 70.3 ± 0.5 kcal/mol

Reactant: C#C/C=C\C#N.[Br-]
Product: N#C/C=C/Br.[C-]#C
Barrier: 91.8 ± 0.5 kcal/mol
Reaction energy: 68.9 ± 0.5 kcal/mol

Reactant: COC(=O)/C=C\C#N.[Br-]
Product: COC(=O)/C=C\Br.[C-]#N
Barrier: 58.9 ± 0.6 kcal/mol
Reaction energy: 46.2 ± 0.7 kcal/mol

Reactant: COC(=O)/C=C\C#N.[Br-]
Product: CBr.N#C/C=C\C(=O)[O-]
Barrier: 67.0 ± 0.7 kcal/mol
Reaction energy: 13.1 ± 0.6 kcal/mol

Reactant: COC(=O)/C=C\C#N.[Br-]
Product: C#CC(=O)OC.C#N.[Br-]
Barrier: 84.4 ± 0.6 kcal/mol
Reaction energy: 37.1 ± 0.7 kcal/mol

Reactant: COC(=O)/C=C\C#N.[Br-]
Product: CO[C-]=O.N#C/C=C/Br
Barrier: 92.6 ± 0.7 kcal/mol
Reaction energy: 75.1 ± 0.7 kcal/mol

Reactant: N#C/C=C\O.[Br-]
Product: O/C=C/Br.[C-]#N
Barrier: 69.5 ± 0.4 kcal/mol
Reaction energy: 35.9 ± 0.5 kcal/mol

Reactant: N#C/C=C\O.[Br-]
Product: N#C/C=[C-]/Br.O
Barrier: 79.6 ± 0.5 kcal/mol
Reaction energy: 43.7 ± 0.5 kcal/mol

Reactant: N#C/C=C\C#N.[Br-]
Product: N#C/C=C/Br.[C-]#N
Barrier: 76.7 ± 0.5 kcal/mol
Reaction energy: 48.3 ± 0.5 kcal/mol

Reactant: N#C/C=C\C#N.[Br-]
Product: Br.C#CC#N.[C-]#N
Barrier: 83.4 ± 0.5 kcal/mol
Reaction energy: 71.7 ± 0.5 kcal/mol

Reactant: CP(C)/C=C\C#N.[Br-]
Product: C/P=C\[CH-]C#N.CBr
Barrier: 48.9 ± 0.6 kcal/mol
Reaction energy: 41.3 ± 0.6 kcal/mol

Reactant: CP(C)/C=C\C#N.[Br-]
Product: Br.C#CP(C)C.[C-]#N
Barrier: 78.0 ± 0.6 kcal/mol
Reaction energy: 74.2 ± 0.6 kcal/mol

Reactant: CP(C)/C=C\C#N.[Br-]
Product: CP(C)Br.[CH-]=CC#N
Barrier: 81.4 ± 0.6 kcal/mol
Reaction energy: 56.6 ± 0.6 kcal/mol

Reactant: CC(C)(C)/C=C/C#N.[Br-]
Product: CC(C)(C)/C=C\Br.[C-]#N
Barrier: 80.2 ± 0.6 kcal/mol
Reaction energy: 49.2 ± 0.8 kcal/mol

Reactant: CC(C)(C)/C=C/C#N.[Br-]
Product: C=C(C)C.C=CC#N.[Br-]
Barrier: 101.5 ± 0.6 kcal/mol
Reaction energy: 20.2 ± 0.6 kcal/mol